[1,5] hydrogen shift: 4 computed examples (electronic energies, gas phase; closed-shell steps only; machine-learned potential)

reaction energy, barrier in kcal/mol
- C=C(C)/C(N)=C(\C)C=N → C=C(C)C(=N)/C(C)=C\N: -0.3 ± 0.6, 35.5 ± 0.6
- O=C1CCOCC=C1S → OC1=C(S)C=COCC1: -0.7 ± 0.6, 82.6 ± 2.1
- CC1=C(F)C(N)=CCO1 → CC1OC=CC(N)=C1F: -1.1 ± 0.6, 48.4 ± 0.7
- COC(=O)c1cc[nH]c1C → COC(=O)C1=CC=NC1C: 18.7 ± 0.7, 51.1 ± 0.7